Lowest calculated barriers found (electronic energies, gas phase; reactants and products apart; closed-shell steps only)

C=C(C#CNN)SC

| product | barrier (kcal/mol) | reaction energy (kcal/mol) | kind |
|---|---|---|---|
| C=C=C=CNN.C=S | 47.4 ± 0.6 | +28.8 ± 0.6 |  |
| C/[S+]=C(/C)C#CN[NH-] | 57.6 ± 0.9 | +17.8 ± 0.6 | [1,6] hydrogen shift |
| CSC(C)=C=C=NN | 61.6 ± 0.6 | -9.7 ± 0.6 | [1,5] hydrogen shift |


C=C(CC)C(N)[SiH3]

| product | barrier (kcal/mol) | reaction energy (kcal/mol) | kind |
|---|---|---|---|
| CC/C(=C\N)C[SiH3] | 56.0 ± 0.5 | -6.4 ± 0.5 | [1,3] shift of a group |
| C=C(CC)C[SiH2]N | 66.9 ± 0.5 | -32.1 ± 0.5 |  |
| CC[C@]1(C)N[C@@H]1[SiH3] | 74.8 ± 0.5 | +6.6 ± 0.5 |  |
| C=C1CC[SiH2]C1N.[H][H] | 83.3 ± 0.5 | +14.0 ± 0.5 | loss of hydrogen |
| C=CCC.N=C[SiH3] | 103.4 ± 0.5 | +24.3 ± 0.5 |  |


C=C/C=N/CC.C=CC(N)(N)N

| product | barrier (kcal/mol) | reaction energy (kcal/mol) | kind |
|---|---|---|---|
| CCN=C=CCC(C)C(N)(N)N | 43.0 ± 0.9 | -18.1 ± 0.8 | addition |


CCP/C(C)=C(/S)C(C)Br

| product | barrier (kcal/mol) | reaction energy (kcal/mol) | kind |
|---|---|---|---|
| Br.C=C(PCC)/C(S)=C\C | 50.6 ± 0.7 | +21.1 ± 0.7 | loss of hydrogen bromide |
| Br.C=C/C(S)=C(/C)PCC | 53.1 ± 0.7 | +19.8 ± 0.7 | loss of hydrogen bromide |
| CCP/C(C)=C(\Br)C(C)S | 54.4 ± 0.7 | +4.0 ± 0.7 |  |
| C=C.CC(=P)[C@H](S)[C@H](C)Br | 58.2 ± 0.7 | +30.4 ± 0.7 | loss of ethylene |
| Br.C/C=C(S)\C(C)=P\CC | 60.7 ± 0.7 | +19.8 ± 0.8 | loss of hydrogen bromide |
| CC.CC(=P)/C(S)=C(/C)Br | 74.8 ± 2.1 | +24.4 ± 0.7 | loss of ethane |
| CCBr.CCPC(C)=C=S | 77.3 ± 0.7 | +21.3 ± 0.7 |  |